Lowest calculated barriers found (gas phase, electronic energies; relative to separate molecules; products apart, ions in contact; closed-shell steps only; machine-learned potential)

reaction, barrier, reaction energy (eV)
C/C(S)=N\OC(C)(F)C=N >> CC(=S)NOC(C)(F)C=N  1.42 ± 0.03  -0.01 ± 0.03
C/C(S)=N\OC(C)(F)C=N >> C/C(F)=C\NC(C)(S)N=O  2.33 ± 0.03  1.03 ± 0.03
C/C(S)=N\OC(C)(F)C=N >> C=C(C=N)O/N=C(\C)S.F  2.42 ± 0.03  0.73 ± 0.03
C/C(S)=N\OC(C)(F)C=N >> CC(=C=N)O/N=C(\C)S.F  2.90 ± 0.03  1.39 ± 0.03
C/C(S)=N\OC(C)(F)C=N >> C=C(F)C=N.CC(S)N=O  2.93 ± 0.03  1.77 ± 0.03
C/C(S)=N\OC(C)(F)C=N >> C.CC(F)(C=N)ON=C=S  3.77 ± 0.03  1.00 ± 0.03
COC1=CC12C[SiH2]2 >> COC1=CC/1=[SiH]/C  2.51 ± 0.09  -0.36 ± 0.02
COC1=CC12C[SiH2]2 >> C=C(OC)C1=C[SiH2]1  3.03 ± 0.02  -1.77 ± 0.02
COCC#COC(O)(P)P >> COCC=C=O.O=C(P)P  0.77 ± 0.03  -1.17 ± 0.03
COCC#COC(O)(P)P >> COCC=C=O.OC(=P)P  1.01 ± 0.03  -0.93 ± 0.03
COCC#COC(O)(P)P >> C=C=COC(O)(P)P.C=O  2.02 ± 0.03  0.28 ± 0.03
CC1=N[C@H](ON)C[Si@H]1C >> C[Si@@H]1CC=N[C@@]1(C)[NH2+][O-]  1.34 ± 0.03  0.59 ± 0.03
CC1=N[C@H](ON)C[Si@H]1C >> C[C@H]1N=CC[Si@H]1C.N=O  2.17 ± 0.03  1.38 ± 0.09
CC1=N[C@H](ON)C[Si@H]1C >> CC1=NC=C[SiH]1C.NO  2.70 ± 0.03  0.89 ± 0.03
CC1=N[C@H](ON)C[Si@H]1C >> CC1=[Si](C)CC=N1.NO  2.93 ± 0.03  1.82 ± 0.03
CC1=N[C@H](ON)C[Si@H]1C >> C=C1N[C@H](ON)C[Si@H]1C  2.96 ± 0.03  0.05 ± 0.03
CC1=N[C@H](ON)C[Si@H]1C >> C=C1N=CC[SiH]1C.NO  3.34 ± 0.03  0.84 ± 0.03
CC1=N[C@H](ON)C[Si@H]1C >> CC(=N)[SiH](C)/C=C\ON  4.09 ± 0.03  0.66 ± 0.03
CN(C)C(O)(Br)CN >> C[NH+](C)C(=O)CN.[Br-]  1.59 ± 0.03  -0.13 ± 0.03
CN(C)C(O)(Br)CN >> C[NH+](C)C([O-])(Br)CN  1.64 ± 0.02  0.35 ± 0.02
CN(C)C(O)(Br)CN >> CN.CN(C)C(=O)Br  3.73 ± 0.02  0.21 ± 0.02
C[C@H]1CC[C@@](C)(F)O1 >> C=C1CCC(C)O1.F  2.08 ± 0.02  0.96 ± 0.02
C[C@H]1CC[C@@](C)(F)O1 >> CC1=CCC(C)O1.F  2.09 ± 0.02  0.89 ± 0.02
C[C@H]1CC[C@@](C)(F)O1 >> C=CCCC(C)(O)F  3.10 ± 0.02  0.58 ± 0.02
C[C@H]1CC[C@@](C)(F)O1 >> C/C=C\CC(C)(O)F  3.74 ± 0.02  0.49 ± 0.02
C[C@H]1CC[C@@](C)(F)O1 >> C/C(F)=C/CC(C)O  3.98 ± 0.02  0.87 ± 0.02
CSC1CCN=CN1N >> C=CSC.C=N/C=N/N  2.41 ± 0.03  1.69 ± 0.03
CSC1CCN=CN1N >> CSC1CC=NC=N1.N  2.87 ± 0.09  -0.20 ± 0.03
CSC1CCN=CN1N >> CSC1CCN[C]N1N  3.22 ± 0.03  0.96 ± 0.03
CSC1CCN=CN1N >> CS[C-]1CCN=CN1[NH3+]  3.22 ± 0.03  2.97 ± 0.03
CSC1CCN=CN1N >> C=NCC/C(=N/N)SC  3.87 ± 0.09  0.56 ± 0.03
C=C(CCl)CC(O)SC >> C=C(C)CCl.CSC=O  1.97 ± 0.03  0.28 ± 0.03
C=C(CCl)CC(O)SC >> C=C(CCl)CC=O.CS  2.12 ± 0.03  0.64 ± 0.03
C=C(CCl)CC(O)SC >> CS[C@H]1C[C@@](C)(CCl)O1  2.76 ± 0.03  0.12 ± 0.03
C=C(CCl)CC(O)SC >> C=C(/C=C/SC)CCl.O  2.99 ± 0.03  0.47 ± 0.03
C=C(CCl)CC(O)SC >> CS[C@H]1C[C@H](CCl)CO1  3.22 ± 0.03  -0.39 ± 0.03
NC1=C(Cl)N(O)CCB1 >> C=[BH-]C(=[NH2+])/C(Cl)=N\CO  2.75 ± 0.03  0.08 ± 0.03
NC1=C(Cl)N(O)CCB1 >> NC1=[BH-]CC[N+](=O)C1Cl  2.91 ± 0.09  0.87 ± 0.09
NC1=C(Cl)N(O)CCB1 >> N[C@H]1BCCN2O[C@]12Cl  3.11 ± 0.03  0.77 ± 0.03
NC1=C(Cl)N(O)CCB1 >> CC[BH-]1C(N)=C(Cl)[N+]1=O  4.86 ± 0.03  -0.07 ± 0.03
CC(C)SN=C=C=C=O >> CC(C)=S.N#CC=C=O  1.63 ± 0.03  -0.33 ± 0.03
CC(C)SN=C=C=C=O >> C=CC.O=C=C=CN=S  2.91 ± 0.09  2.66 ± 0.09
CC(C)SN=C=C=C=O >> C[C@H]1C[C@@H]2C(=C=O)N2S1  3.19 ± 0.09  0.86 ± 0.03
CC(C)SN=C=C=C=O >> CC1CC(C=C=O)=NS1  3.25 ± 0.03  -1.22 ± 0.03
F[C@H](Cl)[C@@H]1C=N1.O=CSCS >> F[C@H](Cl)C1=N[C@@H]1OCSCS  1.89 ± 0.04  0.05 ± 0.03
F[C@H](Cl)[C@@H]1C=N1.O=CSCS >> O[C@@H](SCS)N1C=C1[C@H](F)Cl  2.22 ± 0.03  1.20 ± 0.03
C=CC(=C)CF.CS/N=C(\C)N >> CSN1CC(CF)=CCC1(C)N  1.39 ± 0.04  -0.96 ± 0.04